Hydrogen shift, calculated (gas phase, electronic energies; closed-shell steps only)

reaction energy, barrier in kcal/mol
Nc1ccc(CC(=O)C(=O)CCCO)cc1>>N=C1C=CC(CC(=O)C(=O)CCCO)=CC1  25.8 ± 1.1  83.5 ± 1.1
C=CC1=CCCO1>>C=C[C-]1CCC=[O+]1  41.4 ± 2.0  67.9 ± 0.3
CCC1=CSCO1>>CCC1C=[S+][CH-]O1  40.3 ± 0.5  68.2 ± 0.6
F[C@@H]1O[C@H]2CN[C@@H]1C2>>F[C-]1O[C@H]2C[NH2+][C@@H]1C2  71.2 ± 0.6  72.9 ± 0.6
CN1COCC(N)N1>>C[NH+]1COC[C-](N)N1  73.9 ± 0.6  74.9 ± 0.6
O=C(CCl)C(=O)Cc1ccc(F)cc1>>O=C(/C=C1/C=CC(F)=CC1)C(=O)CCl  25.5 ± 1.0  88.8 ± 1.0